Reactions found by calculation (electronic energies, gas phase; reactants and products apart; closed-shell steps only)

C=C1C[NH:1][CH2:2][S:3]C1 → C=C(C[N:1]=[CH2:2])C[SH:3] (rearrangement): broken N1–H4, C2–S3; formed S3–H4; barrier 210 ± 2 kJ/mol, energy change 68 ± 2 kJ/mol

C1N[CH2:2][S:3][CH2:4]C1=[CH2:1] → C(N[CH:2]=[S:3])C([CH3:1])=[CH2:4] (rearrangement): broken C2–H5, S3–C4; formed C1–H5; barrier 239 ± 2 kJ/mol, energy change -7 ± 2 kJ/mol

C1N[CH2:3][C:2](=[CH2:1])CS1 → C1N[C@H:3]2[CH2:1][C@H:2]2CS1 (rearrangement): broken C3–H4; formed C1–C3, C2–H4; barrier 334 ± 2 kJ/mol, energy change 38 ± 2 kJ/mol

C1SC[NH:3]C[C:2]1=[CH2:1] → C1SC[N:3]2C[C:2]12[CH3:1] (rearrangement): broken N3–H4; formed C1–H4, C2–N3; barrier 335 ± 3 kJ/mol, energy change 25 ± 2 kJ/mol

---

C[C@H]([C@H](O)[CH:1]=[O:2])[Si@@H](F)[OH:3] → C[C@@H]1[C@H](O)[C@@H:1]([OH:2])[O:3][Si@@H]1F (rearrangement): broken O3–H4; formed C1–O3, O2–H4; barrier 195 ± 3 kJ/mol, energy change 2 ± 3 kJ/mol

O[Si@H](F)[C@H:2]([CH3:1])[C@H:3](O)C=[O:4] → O/[CH:3]=C\[OH:4].O[SiH](F)[CH:2]=[CH2:1] (fragmentation): broken C1–H5, C2–C3; formed O4–H5; barrier 239 ± 3 kJ/mol, energy change 142 ± 3 kJ/mol

C[C@@H:1]([Si@H](O)F)[C@@H:2](C=O)[OH:3] → C/[C:1]([SiH](O)F)=[CH:2]\C=O.[OH2:3] (loss of water): broken C1–H4, C2–O3; formed O3–H4; barrier 280 ± 3 kJ/mol, energy change 52 ± 3 kJ/mol

C[C@@H:1]([Si@H](O)F)[C@H:2](O)[CH:3]=O → C[CH2:1][SiH](O)F.O=[C:3]=[CH:2]O (fragmentation): broken C1–C2, C3–H4; formed C1–H4; barrier 315 ± 3 kJ/mol, energy change 163 ± 3 kJ/mol

C[C@H:1]([C@@H](C=O)[OH:2])[Si@@H:3](F)[OH:4] → C[CH2:1][C@@H](C=O)[OH+:2][Si@@H:3](F)[O-:4] (rearrangement): broken C1–Si3, O4–H5; formed C1–H5, O2–Si3; barrier 316 ± 3 kJ/mol, energy change 87 ± 3 kJ/mol

C[C@@H]([Si@H](O)F)[C@H:1](O)C=[O:2] → C[C@@H]([Si@H](O)F)/[C:1](O)=C\[OH:2] ([1,3] hydrogen shift): broken C1–H3; formed O2–H3; barrier 317 ± 3 kJ/mol, energy change 37 ± 3 kJ/mol

---

Cl/C=C1\CC[CH2:3][CH:2]1[NH2:1] → Cl/C=C1\CC[CH:3]=[CH:2]1.[NH3:1] (loss of ammonia): broken N1–C2, C3–H4; formed N1–H4; barrier 303 ± 2 kJ/mol, energy change 44 ± 2 kJ/mol

Cl/[CH:3]=[C:2]1\CCCC1[NH2:1] → Cl[CH2:3][C@:2]12CCC[C@H]1[NH:1]2 (rearrangement): broken N1–H4; formed N1–C2, C3–H4; barrier 316 ± 2 kJ/mol, energy change 33 ± 2 kJ/mol

Cl/C=[C:3]1\CCC[CH:2]1[NH2:1] → Cl/C=[CH:3]/CCC[CH:2]=[NH:1] (rearrangement): broken N1–H4, C2–C3; formed C3–H4; barrier 323 ± 9 kJ/mol, energy change 66 ± 2 kJ/mol

NC1/C(=[CH:4]/Cl)[CH2:3][CH2:2][CH2:1]1 → NC(C(=[CH2:3])[CH2:4]Cl)[CH:1]=[CH2:2] (rearrangement): broken C1–H5, C2–C3; formed C4–H5; barrier 352 ± 9 kJ/mol, energy change 76 ± 2 kJ/mol

---

[NH2+]=C(O)C(CCl)=[C:1]=[C:2]([O-])[Br:3] → N/C(O)=C(/CCl)[C:1](=[C:2]=O)[Br:3] ([1,2] shift of a group): broken C2–Br3; formed C1–Br3; barrier 14 ± 3 kJ/mol, energy change -50 ± 3 kJ/mol

[O-]C(Br)=[C:2]=C(CCl)C(O)=[NH2+:1] → O=C(Br)/[CH:2]=C(\CCl)C(O)=[NH:1] ([1,4] hydrogen shift): broken N1–H3; formed C2–H3; barrier 54 ± 3 kJ/mol, energy change -125 ± 3 kJ/mol

OC(C(=C=C(Br)[O-:2])CCl)=[NH2+:1] → OC(C(=C=C(Br)[OH:2])CCl)=[NH:1] ([1,6] hydrogen shift): broken N1–H3; formed O2–H3; barrier 77 ± 3 kJ/mol, energy change 16 ± 3 kJ/mol

---

C/C=[N:1]/C(P)(CC)[SH:2] → C/C=[NH+:1]/C(P)(CC)[S-:2] ([1,3] hydrogen shift): broken S2–H3; formed N1–H3; barrier 132 ± 2 kJ/mol, energy change 80 ± 2 kJ/mol

C/C=N/C(CC)([PH2:1])[SH:2] → C/C=N/C1(CC)[PH3:1][S:2]1 (rearrangement): broken S2–H3; formed P1–S2, P1–H3; barrier 158 ± 2 kJ/mol, energy change 101 ± 2 kJ/mol

C/C=N/[C:1](CC)([PH2:2])[SH:3] → C/C=N/[C:1](CC)=[PH:2].[SH2:3] (loss of hydrogen sulfide): broken C1–S3, P2–H4; formed S3–H4; barrier 192 ± 3 kJ/mol, energy change 58 ± 2 kJ/mol

C/[CH:1]=N/[C:2](P)(S)[CH2:3][CH3:4] → C[CH2:1]/N=[C:2](/P)S.[CH2:3]=[CH2:4] (loss of ethylene): broken C2–C3, C4–H5; formed C1–H5; barrier 246 ± 2 kJ/mol, energy change 103 ± 2 kJ/mol

C/C=N/[C:1](P)([SH:2])[CH2:3]C → C/C=N/[C:1](P)=[S:2].C[CH3:3] (loss of ethane): broken C1–C3, S2–H4; formed C3–H4; barrier 309 ± 2 kJ/mol, energy change 55 ± 2 kJ/mol

C/C=[N:1]/[C:2](P)(CC)[SH:3] → CC=[NH:1].CC[C:2](P)=[S:3] (fragmentation): broken N1–C2, S3–H4; formed N1–H4; barrier 309 ± 3 kJ/mol, energy change 69 ± 2 kJ/mol

---

CC(O)(N=O)[OH:2].C[Si@H:1]1N[C@H]1F → C[C@@](O)(N=O)[O:2][Si@:1]1(C)N[C@H]1F.[H:3][H:4] (exchange): broken Si1–H3, O2–H4; formed Si1–O2, H3–H4; barrier 137 ± 3 kJ/mol, energy change -94 ± 3 kJ/mol

---

CCOC(N=[C:2]=O)=[CH2:1] → CCOC1=N[C:2](=O)[CH2:1]1 (ring closure (ring of 4)): formed C1–C2; barrier 139 ± 2 kJ/mol, energy change 31 ± 2 kJ/mol

O=C=NC(=[CH2:1])[O:2][CH2:3][CH3:4] → O=C=NC([CH3:1])=[O:2].[CH2:3]=[CH2:4] (loss of ethylene): broken O2–C3, C4–H5; formed C1–H5; barrier 186 ± 2 kJ/mol, energy change 6 ± 2 kJ/mol

C=[C:1](N=[C:2]=O)[O:3][CH2:4]C → C=[C:1]=N[CH:2]=O.C[CH:4]=[O:3] (loss of acetaldehyde): broken C1–O3, C4–H5; formed C2–H5; barrier 261 ± 2 kJ/mol, energy change 154 ± 2 kJ/mol

C=C(N=[C:1]=[O:2])O[CH2:3]C → C=C1N=[C:1]([OH:2])[CH:3](C)O1 (rearrangement): broken C3–H4; formed C1–C3, O2–H4; barrier 349 ± 2 kJ/mol, energy change -18 ± 2 kJ/mol

O=[C:2]=NC(OC[CH3:3])=[CH2:1] → O=[CH:2]/N=C1\OC[CH2:3][CH2:1]1 (rearrangement): broken C3–H4; formed C1–C3, C2–H4; barrier 374 ± 9 kJ/mol, energy change -28 ± 2 kJ/mol

O=[C:2]=NC(OC[CH3:3])=[CH2:1] → O=[CH:2]/N=C1/OC[CH2:3][CH2:1]1 (rearrangement): broken C3–H4; formed C1–C3, C2–H4; barrier 397 ± 3 kJ/mol, energy change -34 ± 2 kJ/mol

---

[Cl:1][C:2]1=[N:3][O:4][CH2:5][O:6]1 → [Cl:1][N:3]=[C:2]=[O:6].[O:4]=[CH2:5] (loss of formaldehyde): broken Cl1–C2, N3–O4, C5–O6; formed Cl1–N3; barrier 148 ± 2 kJ/mol, energy change 10 ± 2 kJ/mol

ClC1=[N:1]O[CH2:2][O:3]1 → ClC([N:1]1O[CH2:2]1)=[O:3] ([1,3] shift of a group): broken C2–O3; formed N1–C2; barrier 198 ± 2 kJ/mol, energy change 36 ± 2 kJ/mol

Cl[C:1]1=N[O:2][CH2:3][O:4]1 → Cl[C:1]#[N+][O-:2].[CH2:3]=[O:4] (retro-[3+2] cycloaddition): broken C1–O4, O2–C3; barrier 225 ± 2 kJ/mol, energy change 195 ± 2 kJ/mol

Cl[C:1]1=NO[CH2:2][O:3]1 → Cl/[CH:1]=N/O[CH:2]=[O:3] (rearrangement): broken C1–O3, C2–H4; formed C1–H4; barrier 295 ± 2 kJ/mol, energy change -31 ± 2 kJ/mol

Cl[C:1]1=N[O:2][CH2:3]O1 → Cl[C:1]1(N=[O:2])O[CH2:3]1 ([1,3] shift of a group): broken O2–C3; formed C1–C3; barrier 310 ± 2 kJ/mol, energy change 146 ± 2 kJ/mol

---

C/[CH:2]=[C:3](/C)CF.C[C@]1([OH:1])O[C@H]1Br → C[C@]1([O:1][C@@H:2](C)[C@@H:3](C)CF)O[C@H]1Br (addition): broken O1–H4; formed O1–C2, H4–C3; barrier 222 ± 4 kJ/mol, energy change -49 ± 4 kJ/mol

---

C[C@@]1([SiH3])S[C:2](=[CH2:1])[C@@H]1[SH:3] → C[C@@]1([SiH3])S[C@@:2]2([CH3:1])[C@@H]1[S:3]2 (rearrangement): broken S3–H4; formed C1–H4, C2–S3; barrier 172 ± 2 kJ/mol, energy change 4 ± 2 kJ/mol

C=C1[C@H](S)[C@@:2]([SiH3])([CH3:3])[S:1]1 → C=C(C(S)[C:2]([SiH3])=[CH2:3])[SH:1] (rearrangement): broken S1–C2, C3–H4; formed S1–H4; barrier 222 ± 9 kJ/mol, energy change 33 ± 2 kJ/mol

C=C1[C@H](S)[C@:2](C)([SiH3:3])[S:1]1 → C=C1[C@H](S)[C@@H:2](C)[SiH2:3][S:1]1 (rearrangement): broken S1–C2, Si3–H4; formed S1–Si3, C2–H4; barrier 233 ± 3 kJ/mol, energy change -146 ± 2 kJ/mol

[SiH3][C@@:3]1([CH3:4])[C@@H](S)C(=[CH2:1])[S:2]1 → [SiH3][C:3](C(S)C([CH3:1])=[S:2])=[CH2:4] (rearrangement): broken S2–C3, C4–H5; formed C1–H5; barrier 245 ± 2 kJ/mol, energy change 16 ± 2 kJ/mol

---

NSC(=[NH:1])[C@@H:2]1[CH2:3][C@@H:4]1Cl → NS/C([NH2:1])=[CH:2]/[CH:3]=[CH:4]\Cl (rearrangement): broken C2–C4, C3–H5; formed N1–H5; barrier 274 ± 2 kJ/mol, energy change -25 ± 2 kJ/mol

N=C(SN)[C@@H:1]1[CH2:2][C@@H:3]1[Cl:4] → N=C(SN)/[CH:1]=[CH:3]\[CH2:2][Cl:4] (rearrangement): broken C1–C2, C3–Cl4; formed C2–Cl4; barrier 277 ± 9 kJ/mol, energy change -34 ± 2 kJ/mol

NSC(=[NH:1])[C@@H:2]1C[C@@H]1Cl → NS/C([NH2:1])=[C:2]1\CC1Cl ([1,3] hydrogen shift): broken C2–H3; formed N1–H3; barrier 292 ± 2 kJ/mol, energy change 69 ± 2 kJ/mol

N=C(SN)[C@@H:1]1[CH2:2][C@@H:3]1Cl → N=C(SN)[C:1](=[CH2:2])[CH2:3]Cl (rearrangement): broken C1–H4, C2–C3; formed C3–H4; barrier 315 ± 9 kJ/mol, energy change -38 ± 2 kJ/mol

N=[C:1]([S:2]N)[C@@H:3]1C[C@@H]1Cl → N=[C:1]=[C:3]1CC1Cl.N[SH:2] (fragmentation): broken C1–S2, C3–H4; formed S2–H4; barrier 329 ± 2 kJ/mol, energy change 210 ± 2 kJ/mol

N=C(SN)[C@@H]1[CH2:1][C@@H:2]1[Cl:3] → N=C(SN)C1[CH:1]=[CH:2]1.[ClH:3] (loss of hydrogen chloride): broken C1–H4, C2–Cl3; formed Cl3–H4; barrier 366 ± 2 kJ/mol, energy change 172 ± 2 kJ/mol

---

C=[C:1]=C=[N:2]O.ClO[CH:3]1CO1 → C=[C:1]([C][NH:2]O)[C:3]1(OCl)CO1 (addition): broken C3–H4; formed C1–C3, N2–H4; barrier 230 ± 3 kJ/mol, energy change -69 ± 3 kJ/mol